Addition, calculated (gas phase, no zero-point energy; relative to separate molecules; closed-shell steps only; from a machine-learned potential)

(barrier, reaction energy; kJ/mol)
C/C(Br)=C/CN.C1=C2OCP2S1 | C[C@](Br)(/C=C/N)[C@H]1SP2CO[C@H]12 | 87 ± 4 | -246 ± 4
C=C1COC1S.O=C1NC1NO | C[C@]1(OC2=N[C@@H]2NO)CO[C@@H]1S | 149 ± 4 | -60 ± 4
C/C=C(/Cl)SC.C=C[SiH](C)S | C=C[C@](Cl)(SC)[C@H](C)[Si@@H](C)S | 158 ± 3 | -91 ± 3
Cn1[nH]n(F)occ1N.O=CSNNP | Cn1[nH]n(F)occ1NC(O)SNNP | 162 ± 4 | -26 ± 4
C=CC(=C)NC.CN[Si](C)(C)S | C/C=C(/CS[Si](C)(C)NC)NC | 203 ± 4 | -76 ± 4
C=CCC(=C)C.CSN(C)CCl | C=C(C)CC(C)CN(CCl)SC | 268 ± 9 | -107 ± 4